Computed reactions, easiest found (gas phase, no zero-point energy; reactants and products apart; machine-learned potential, ±0.8 kcal/mol)

reaction, reaction energy, barrier (kcal/mol)
[SiH4].c1ccc(-c2ccccn2)cc1 >> [SiH3]C1C=CCC(c2ccccc2)=N1  2.0  43.2
[SiH4].c1ccc(-c2ccccn2)cc1 >> [SiH3]C1(c2ccccn2)C=CCC=C1  6.2  48.2
[SiH4].c1ccc(-c2ccccn2)cc1 >> [SiH3]N1C=CCC=C1c1ccccc1  -8.5  51.5
[SiH4].c1ccc(-c2ccccn2)cc1 >> [SiH3]C1C=CC=C/C1=C1/CC=CC=N1  27.4  54.0
[SiH4].c1ccc(-c2ccccn2)cc1 >> [SiH3]C1C=CC=N/C1=C1\C=CC=CC1  27.7  54.5
CS.Clc1ccccn1 >> CSC1C=CC=C(Cl)N1  6.3  38.2
CS.Clc1ccccn1 >> CSC1C=CCC(Cl)=N1  5.6  41.1
CS.Clc1ccccn1 >> CSc1ccccn1.Cl  -8.3  44.2
CS.Clc1ccccn1 >> CSC1C=CCN=C1Cl  8.5  46.8
CS.Clc1ccccn1 >> CS[C@@H]1C=C[C@@H](Cl)N=C1  13.0  48.9
CS.Clc1ccccn1 >> CSC1C=C(Cl)N=CC1  9.7  57.6
CS.Clc1ccccn1 >> CSC1C=NC(Cl)=CC1  12.5  61.6
C/C=N\CC(C#N)OC(O)=S >> C/C=N\CC(O)C#N.O=C=S  -10.8  25.6
C/C=N\CC(C#N)OC(O)=S >> C/C=N\CC(C#N)OC(=O)S  -6.1  29.7
C/C=N\CC(C#N)OC(O)=S >> C/C=N\C=C\C#N.O=C(O)S  0.1  41.3
C/C=N\CC(C#N)OC(O)=S >> C/C=N\CC=C=NSC(=O)O  20.0  45.5
C/C=N\CC(C#N)OC(O)=S >> C=NC(C)N=C=COC(O)=S  36.1  52.8
C/C=N\CC(C#N)OC(O)=S >> C/C=N\CC1OC(=O)SC1=N  -13.4  55.8